Lowest calculated barriers found (gas phase, no zero-point energy; products apart; machine-learned potential)

C/C(C#CC=N)=C1/C[SiH2]1

| product | barrier (kcal/mol) | reaction energy (kcal/mol) |
|---|---|---|
| CC(=C=CC=N)C1=C[SiH2]1 | 45.9 ± 0.7 | -4.7 ± 0.6 |
| CC1=C=C(C=N)CC1=[SiH2] | 50.6 ± 0.7 | +19.6 ± 2.1 |
| C/C(C#CC=N)=C/C=[SiH2] | 67.1 ± 0.6 | -2.4 ± 0.6 |


C[BH-](C)[NH+]1CC1O

| product | barrier (kcal/mol) | reaction energy (kcal/mol) |
|---|---|---|
| CB(C)NCC=O.[H][H] | 18.6 ± 0.5 | -21.2 ± 0.5 |
| CB(C)NC(C)O | 51.7 ± 0.5 | -53.9 ± 0.5 |


[C-]#[N+]C(N)(/C=C\O)N=S

| product | barrier (kcal/mol) | reaction energy (kcal/mol) |
|---|---|---|
| C#N.N/C(=C\C=O)N=S | 22.1 ± 2.1 | -14.8 ± 2.1 |